C#CC1CS1 with 17 partners: lowest calculated barriers found (gas phase, electronic energies; relative to separate molecules; closed-shell steps only; machine-learned potential)

- methylborane → CB/C=C/C1CS1 (barrier -2.2 ± 0.5 kcal/mol, reaction energy -55.2 ± 0.5 kcal/mol)
- ozone → C1=C(C2CS2)OOO1 (barrier 7.9 ± 0.7 kcal/mol, reaction energy -63.4 ± 0.7 kcal/mol)
- nitrone → CN1CC=C(C2CS2)O1 (barrier 11.4 ± 0.7 kcal/mol, reaction energy -48.1 ± 0.6 kcal/mol)
- hydroxyborane → C=C(BO)C1CS1 (barrier 14.6 ± 0.5 kcal/mol, reaction energy -51.6 ± 0.5 kcal/mol)
- phosphaethene → CPC=C=C1CS1 (barrier 16.4 ± 0.5 kcal/mol, reaction energy -26.5 ± 0.5 kcal/mol)
- isoprene → CC1=CCC=C(C2CS2)C1 (barrier 24.3 ± 0.7 kcal/mol, reaction energy -62.1 ± 0.7 kcal/mol)
- vinyl alcohol → C=C(CC=O)C1CS1 (barrier 25.7 ± 0.6 kcal/mol, reaction energy -47.4 ± 0.6 kcal/mol)
- 2-methoxybutadiene → C=CC1(OC)CC=C=CCS1 (barrier 26.9 ± 0.8 kcal/mol, reaction energy -21.6 ± 0.8 kcal/mol)
- hydrogen bromide → C=C(Br)C1CS1 (barrier 31.0 ± 0.4 kcal/mol, reaction energy -34.1 ± 0.4 kcal/mol)
- pyridine → C1=C[C@H]2C=N[C@@H]1C=C2[C@@H]1CS1 (barrier 32.1 ± 0.8 kcal/mol, reaction energy -17.2 ± 0.8 kcal/mol)
- hydrogen cyanide → N=CC=C=C1CS1 (barrier 35.2 ± 0.5 kcal/mol, reaction energy -7.3 ± 0.5 kcal/mol)
- aniline → N[C@@]12C=C[C@@H](C=C1)C=C2[C@H]1CS1 (barrier 35.5 ± 0.9 kcal/mol, reaction energy -4.5 ± 0.8 kcal/mol)
- hydrogen chloride → C=C(Cl)C1CS1 (barrier 36.6 ± 0.4 kcal/mol, reaction energy -32.5 ± 0.4 kcal/mol)
- hydrazine → C#CC(CS)NN (barrier 40.6 ± 0.5 kcal/mol, reaction energy -19.2 ± 0.5 kcal/mol)
- methyl hydroperoxide → COO/C=C/C1CS1 (barrier 45.2 ± 0.6 kcal/mol, reaction energy -33.7 ± 0.6 kcal/mol)
- silane → C=C([SiH3])C1CS1 (barrier 52.4 ± 0.5 kcal/mol, reaction energy -44.8 ± 0.4 kcal/mol)
- dimethylamine → CN(C)/C=C\C1CS1 (barrier 71.3 ± 0.6 kcal/mol, reaction energy -37.4 ± 0.6 kcal/mol)